Computed activation energies (electronic energies, gas phase; from a machine-learned potential, ±0.6 kcal/mol)

Reactant: CCNC#CC(C)(O)Cl
Product: CCNC#CC(C)=O.Cl
Barrier: 20.2 kcal/mol

Reactant: CCNC#CC(C)(O)Cl
Product: C=C.CC(O)(Cl)C=C=N
Barrier: 48.5 kcal/mol

Reactant: CCNC#CC(C)(O)Cl
Product: CCN[C]C(Cl)C(C)=O
Barrier: 56.7 kcal/mol

Reactant: CCNC#CC(C)(O)Cl
Product: CCN=C=C=C(C)Cl.O
Barrier: 62.3 kcal/mol

Reactant: CCNC#CC(C)(O)Cl
Product: CCN=C=CC(C)(O)Cl
Barrier: 76.7 kcal/mol